Easiest reactions found, calculated (gas phase, no zero-point energy; products apart; from a machine-learned potential, ±3 kJ/mol)

NC1(SO)C=C=C(S)OC1

| product | barrier (kJ/mol) | reaction energy (kJ/mol) | kind |
|---|---|---|---|
| NC1(SO)C=CC(=S)OC1 | 83 | -205 | [1,3] hydrogen shift |
| NC12COC(S)=CC1S2=O | 83 | -157 |  |
| C#CC(=O)S.C=C(N)SO | 152 | -11 | retro-[4+2] cycloaddition |
| C=O.N/C(=C/C#CS)SO | 175 | 11 | retro-[4+2] cycloaddition |
| NC(C=C=C=S)(CO)SO | 181 | -63 |  |